Computed reactions and their energies (gas phase, no zero-point energy; machine-learned potential, ±3 kJ/mol)

CP1[C@@H]2BON[C@@]1(C)CO2
* CP1C2OCC1(C)[NH+]1O[BH-]21, ΔE +32 kJ/mol
* CC1=P2(C)NOBC2OC1, ΔE +97 kJ/mol